Lowest calculated barriers found (gas phase, no zero-point energy; reactants and products apart; closed-shell steps only)

Reactant: N[C@H](F)C[C@@]12CC[C@@H](C1)O2
Product: F.N=CC[C@@]12CC[C@@H](C1)O2
Barrier: 42 ± 1 kcal/mol
Reaction energy: 17 ± 1 kcal/mol

Reactant: C[C@]12ON[C@@]1(F)O2
Product: C/C([O-])=C(/F)[NH+]=O
Barrier: 19 ± 1 kcal/mol
Reaction energy: -27 ± 1 kcal/mol

Reactant: C[C@]12ON[C@@]1(F)O2
Product: CC1=[O+][C-](F)NO1
Barrier: 42 ± 2 kcal/mol
Reaction energy: 35 ± 2 kcal/mol

Reactant: C[C@]12ON[C@@]1(F)O2
Product: CC1(O)ON=C1F
Barrier: 53 ± 1 kcal/mol
Reaction energy: -23 ± 1 kcal/mol

Reactant: C[C@]12ON[C@@]1(F)O2
Product: CC(=O)O/N=C/F
Barrier: 71 ± 1 kcal/mol
Reaction energy: -46 ± 1 kcal/mol

Reactant: O=CCOB(O)O
Product: OB1OCC(O)O1
Barrier: 41 ± 1 kcal/mol
Reaction energy: -8 ± 1 kcal/mol

Reactant: O=CCOB(O)O
Product: O/C=C/OB(O)O
Barrier: 68 ± 1 kcal/mol
Reaction energy: 5 ± 1 kcal/mol

Reactant: O=CCOB(O)O
Product: O=C1COB(O)O1.[H][H]
Barrier: 73 ± 1 kcal/mol
Reaction energy: 6 ± 1 kcal/mol

Reactant: O=CCOB(O)O
Product: OB(O)OC1CO1
Barrier: 75 ± 1 kcal/mol
Reaction energy: 14 ± 1 kcal/mol

Reactant: O=CCOB(O)O
Product: O=CC=O.OBO
Barrier: 79 ± 1 kcal/mol
Reaction energy: 51 ± 1 kcal/mol

Reactant: C[O+]1[BH2-][C@]2(O)C=C(Cl)[C@]12C
Product: C=[O+][BH2-]C1(O)CC(Cl)=C1C
Barrier: 31 ± 1 kcal/mol
Reaction energy: -4 ± 1 kcal/mol

Reactant: C[O+]1[BH2-][C@]2(O)C=C(Cl)[C@]12C
Product: BOC.CC1=C(Cl)C=C1O
Barrier: 31 ± 1 kcal/mol
Reaction energy: 19 ± 1 kcal/mol

Reactant: C[O+]1[BH2-][C@]2(O)C=C(Cl)[C@]12C
Product: C=C(Cl)C1(C)C(=O)[BH2-][O+]1C
Barrier: 58 ± 1 kcal/mol
Reaction energy: -14 ± 1 kcal/mol

Reactant: C[O+]1[BH2-][C@]2(O)C=C(Cl)[C@]12C
Product: CC1C(Cl)=CC(=O)[BH2-][O+]1C
Barrier: 75 ± 1 kcal/mol
Reaction energy: -27 ± 1 kcal/mol

Reactant: N#CC1=C=C2COC2CO1
Product: C=COCC#CC(=O)C#N
Barrier: 25 ± 1 kcal/mol
Reaction energy: -24 ± 1 kcal/mol

Reactant: N#CC1=C=C2COC2CO1
Product: C=O.N#CC#CC1=COC1
Barrier: 37 ± 1 kcal/mol
Reaction energy: 0 ± 1 kcal/mol

Reactant: N#CC1=C=C2COC2CO1
Product: N#CC#C[C@H]1CO[C@@H]1C=O
Barrier: 51 ± 1 kcal/mol
Reaction energy: -29 ± 1 kcal/mol

Reactant: N#CC1=C=C2COC2CO1
Product: N#CC1=C=C(CO)C=CO1
Barrier: 65 ± 1 kcal/mol
Reaction energy: -24 ± 1 kcal/mol

Reactant: CC1(OCCl)CCP1Cl
Product: C/C(=C\CPCl)OCCl
Barrier: 59 ± 1 kcal/mol
Reaction energy: 8 ± 1 kcal/mol

Reactant: CC1(OCCl)CCP1Cl
Product: C=C1CCP1Cl.OCCl
Barrier: 65 ± 1 kcal/mol
Reaction energy: 19 ± 1 kcal/mol

Reactant: CC1(OCCl)CCP1Cl
Product: CC1(OCCl)CC=P1.Cl
Barrier: 66 ± 1 kcal/mol
Reaction energy: 40 ± 1 kcal/mol

Reactant: CC1(OCCl)CCP1Cl
Product: C/C(OCCl)=P/Cl.C=C
Barrier: 69 ± 2 kcal/mol
Reaction energy: 32 ± 1 kcal/mol

Reactant: C=NC#CC#N.CC1=CC12NS2
Product: C[C@]12C(C#N)=C=NC[C@H]1[C@]21NS1
Barrier: 14 ± 1 kcal/mol
Reaction energy: -48 ± 1 kcal/mol

Reactant: CCOC1(CC)CN1C
Product: CCOC(/C=N\C)CC
Barrier: 62 ± 1 kcal/mol
Reaction energy: -11 ± 1 kcal/mol

Reactant: CCOC1(CC)CN1C
Product: C=NC(C)(CC)OCC
Barrier: 66 ± 1 kcal/mol
Reaction energy: -17 ± 1 kcal/mol

Reactant: CCOC1(CC)CN1C
Product: C/C=C(\CNC)OCC
Barrier: 68 ± 1 kcal/mol
Reaction energy: -9 ± 1 kcal/mol

Reactant: CCOC1(CC)CN1C
Product: C=C.CCC1(O)CN1C
Barrier: 71 ± 1 kcal/mol
Reaction energy: 17 ± 1 kcal/mol

Reactant: CCOC1(CC)CN1C
Product: CCC1=CN1C.CCO
Barrier: 81 ± 1 kcal/mol
Reaction energy: 56 ± 1 kcal/mol